Isomers by computed energy, kcal/mol (electronic energies, gas phase; best shapes found)

FC1CCCO1 < FC1CCOC1 < OCC/C=C/F < C=CC(O)CF < OC/C=C/CF < C=COCCF < FCC1CCO1
0.0, 9.6 ± 0.4, 19.7 ± 0.4, 20.0 ± 0.4, 21.2 ± 0.4, 26.0 ± 0.4, 28.6 ± 0.4

CP(C)/C=C/CO < CP1(C)=CCCO1 < C=CC(O)P(C)C < CP(C)C1CCO1
0.0, 0.9 ± 0.5, 1.4 ± 0.5, 9.8 ± 0.5

COC(O)CC=O < COC(O)/C=C\O < COC(O)/C=C/O < CO[C@@H]1C[C@H](O)O1 < CO[C@@H]1C[C@@H](O)O1
0.0, 5.7 ± 0.3, 9.8 ± 0.3, 11.3 ± 0.3, 12.3 ± 0.3

C[C@@H]1CN(C=O)N[C@H](C)P1C < CC(=N)P(C)C(C)C/N=C/O < C[C@@H]1CN2N[C@H](C[C@H]2O)P1C
0.0, 0.3 ± 0.8, 17.1 ± 0.8

CC1(C)C=NC(C)(F)C1 < C=C(C)CC/N=C(/C)F < C=NC(C)(F)CC(=C)C
0.0, 16.0 ± 0.6, 21.5 ± 0.6

C=C(C)SCC(C)C(=O)NS < C[C@@H]1CO/C(=N\S)[C@H](C)CS1 < CC1=C(NS)OCC(C)SC1 < CC(=C=NS)CSC(C)CO < C/C=C/O/C(NS)=C(/C)CS
0.0, 5.8 ± 0.8, 14.9 ± 0.8, 31.6 ± 0.8, 32.1 ± 0.8